Isomers, calculated energies in kcal/mol (gas phase, electronic energies; best shapes found; from a machine-learned potential, ±0.6 kcal/mol)

| isomer | energy |
|---|---|
| C[C@@H]1[C@H](O)[C@@H]2N[C@H]1O[SiH2]2 | 0 |
| C[C@@H](C=O)[C@@H](C=N)O[SiH3] | 18 |
| C[C@@H]1[C@H](O)C([SiH3])=N[C@@H]1O | 33 |
| CC1=CO[C@@](N)([SiH3])[C@H]1O | 38 |
| C[C@@H](C=O)[C@H](O)C(=N)[SiH3] | 38 |
| C/C(=C/O)C(O)C(=N)[SiH3] | 44 |

---

| isomer | energy |
|---|---|
| CC1(C)COC2=C1C(=S)C2=O | 0 |
| CC1(C)COC(=C=O)C1=C=S | 9 |
| CC(C)(C=O)C(=C=C=O)C=S | 9 |
| C=C(C)COC(=C=C=S)C=O | 20 |

---

| isomer | energy |
|---|---|
| CC/C(F)=C/CC(N)=S | 0 |
| CC/C(F)=C/SC(C)=N | 11 |
| C=C(N)S/C=C(\F)CC | 19 |
| C=C([NH-])[SH+]/C=C(\F)CC | 77 |

---

| isomer | energy |
|---|---|
| CC(C)(C)C(=S)CO | 0 |
| CSC(CO)=C(C)C | 6 |
| CSC1(C(C)C)CO1 | 17 |

---

| isomer | energy |
|---|---|
| CC1=C(N)C(N)C1=O | 0 |
| CC(=C=O)/C(N)=C/N | 10 |
| CC1=C(O)N/C1=C\N | 30 |
| C[C@@]1(C=O)C(=N)[C@@H]1N | 32 |
| NC/C(N)=C1\CC1=O | 34 |

---

| isomer | energy |
|---|---|
| C[SiH2]OC1=CCC1 | 0 |
| C=CC(=C)OC[SiH3] | 37 |
| C1O[C@@H]2CC[C@H]2[SiH2]1 | 40 |
| [SiH3]COC1=CCC1 | 46 |

---

| isomer | energy |
|---|---|
| CS[C@@]1(C)CN[C@H](C)S1 | 0 |
| C=CSC(C)(CN)SC | 17 |
| [CH-]=C[SH+]C(C)(CN)SC | 101 |

---

| isomer | energy |
|---|---|
| CCB1OCC(C)S1 | 0 |
| CCB1OCCCS1 | 2 |
| C=C(C)SB(O)CC | 8 |
| C/C=C/OB(S)CC | 18 |
| C=CCOB(S)CC | 22 |
| CCBSC(C)C=O | 48 |

---

| isomer | energy |
|---|---|
| C[C@]1(N)C[C@@H]2S[C@]2(C)C1 | 0 |
| CC1=C[C@@](C)(N)C[C@@H]1S | 2 |
| CC(=N)/C=C(/C)C(C)S | 11 |
| C[C@@H]1[C@H]2N[C@@]2(C)C[C@@H]1S | 18 |

---

| isomer | energy |
|---|---|
| S=C1SCCC1S | 0 |
| SC1=C(S)SCC1 | 6 |
| C/C=C(/S)C(=S)S | 19 |
| S=C(S)C1(S)CC1 | 25 |
| [S-]C1CCSC1=[SH+] | 38 |
| [S-]C1=C(S)CC[SH+]1 | 39 |